Easiest reactions found, calculated (gas phase, no zero-point energy; relative to the pair in contact; products in contact; from a machine-learned potential)

Start: C=[N+]([O-])[O-].[N-]=[N+]=Cc1ccco1
- C=Cc1ccco1.N#N.O=N[O-]: barrier 21.6 ± 0.8 kcal/mol, reaction energy -67.2 ± 0.8 kcal/mol
- [N-]=N/C=C1\C=CC(C[N+](=O)[O-])O1: barrier 23.4 ± 0.9 kcal/mol, reaction energy 9.2 ± 2.3 kcal/mol